Lowest calculated barriers found (gas phase, no zero-point energy; reactants and products apart; machine-learned potential, ±0.7 kcal/mol)

product, barrier, reaction energy (kcal/mol)

Reactions of C#CC(C)Cl.N=C(F)C=O
CC(Cl)=C=CC(O)C(=N)F	23.0	-23.1
CC(Cl)=C=CC(N)(F)C=O	29.3	-22.1
CC(Cl)C1=CNC(F)=CO1	38.8	-30.0
CC(Cl)=C=COCC(=N)F	40.1	-12.6
CC(Cl)/C=C/NC(F)=C=O	48.0	-16.0
CC(Cl)/C(F)=C/C(=N)C=O	56.0	-39.5
CC(Cl)/C(=C/F)C(=N)C=O	58.1	-34.9
C=C(/N=C(/F)C=O)C(C)Cl	80.9	-35.2
Reactions of CC(C)(C)C(C)(C)OCP
C=P.CC(C)(C)C(C)(C)O	48.5	+11.9
C=[PH2]OC(C)(C)C(C)(C)C	67.0	+6.5
Reactions of OC1CC(F)=C(S)O1
O=CCC(F)C(=O)S	37.7	-15.2
O=CC/C(F)=C(\O)S	43.5	+4.1
OC(O)CC(F)=C=S	45.2	+14.2
O=C(S)[C@]1(F)C[C@H]1O	49.2	+3.5
Fc1ccoc1S.O	63.0	+4.8
C/C(F)=C(/S)OC=O	86.5	-6.0